Lowest calculated barriers found (gas phase, electronic energies; products apart; machine-learned potential)

product, barrier, reaction energy (kJ/mol)

N[C@@]12BC[C@@H](C1)[C@@H]2Cl
[NH2+]=C1[BH-]2CC(C2)C1Cl	27 ± 2	3 ± 2  ([1,2] shift of a group)
[NH2+]=C1[BH-](Cl)CC2CC12	138 ± 2	-135 ± 3

* * *

F[C@@H]1C[C@@]2([C@@H](S)Cl)S[C@@H]12
Cl.F[C@@H]1C[C@@]2(C=S)S[C@@H]12	167 ± 3	51 ± 3  (loss of hydrogen chloride)
F[C@@H]1CC([C@@H](S)Cl)=C1S	220 ± 9	2 ± 3
F[C@H]1CS[C@]2(C1)S[C@H]2Cl	266 ± 3	-84 ± 3